[1,3] shift of a group, calculated (gas phase, no zero-point energy; closed-shell steps only; from a machine-learned potential)

(reaction energy, barrier; kcal/mol)
COC(C)=C=C1OC1S | CO/C(C)=C1/C(=O)C1S | -20.2 ± 0.6 | 18.2 ± 0.6
CC1=CC=C=NC(C)S1 | C/C=N/c1ccc(C)s1 | -36.5 ± 0.6 | 37.6 ± 0.6
CSC(C)([O-])C#N | COC(C)([S-])C#N | 0.2 ± 0.5 | 60.4 ± 0.6
NSCSC=O | NSCOC=S | 13.0 ± 0.4 | 46.5 ± 0.4
CC[SiH](C#CCCl)CC | CC[SiH]=C=C(CC)CCl | 26.1 ± 0.6 | 89.8 ± 0.6
C#CON1CNC(C)C1 | CC1CN(C=C=O)CN1 | -58.4 ± 0.6 | 24.9 ± 2.1
NCC1=C(N)C(N)NN1 | N=C(CN)[C@@]1(N)N[C@@H]1N | -7.6 ± 0.6 | 43.0 ± 2.1
OC#CC1=NCOC1 | C=NC1(C#CO)CO1 | 30.0 ± 0.6 | 60.2 ± 0.6
C[BH2-]C(C#[O+])CC#N | BC(CC#N)C(C)=O | -20.0 ± 0.6 | 21.2 ± 0.6
CC1SCCC1=C=O | C/C=C1\CCSC1=O | -17.2 ± 0.6 | 50.4 ± 0.6
C[BH2-]OC(=[NH2+])C[SiH3] | BOC(C)(N)C[SiH3] | -7.9 ± 0.5 | 42.7 ± 0.5
CN1[C@@H]2C=C[C@H]1CC2 | CN1[C@@H]2C=CCC[C@@H]21 | 6.9 ± 0.6 | 56.1 ± 2.1
C=CN(C)PF | C/N=C/CPF | 7.6 ± 0.4 | 39.8 ± 0.5
[BH3-]/[O+]=C/CC(C)C | [BH3-][O+](C=C)C(C)C | 18.7 ± 0.5 | 81.9 ± 0.6
CN(O)C#C/C=N/CN | CN=C=C(O)/C=N/CN | -50.7 ± 0.6 | 48.9 ± 2.1